Calculated reactions, lowest barriers found (gas phase, no zero-point energy; products apart; from a machine-learned potential)

CSC(=O)C(C)S
- CS[C@@]1(O)S[C@@H]1C: activation energy 1.53 ± 0.02 eV, ΔE 0.75 ± 0.02 eV
- C[SH+]C(=O)C(C)[S-]: activation energy 2.07 ± 0.02 eV, ΔE 1.93 ± 0.02 eV  ([1,4] hydrogen shift)
- COC(=S)C(C)S: activation energy 2.80 ± 0.02 eV, ΔE 0.59 ± 0.02 eV  ([1,3] shift of a group)
- CS/C(O)=C(/C)S: activation energy 3.02 ± 0.02 eV, ΔE 0.78 ± 0.02 eV  ([1,3] hydrogen shift)
C[C@@]1(N)OP[C@H]1N
- CC(=[NH2+])C(N)P[O-]: activation energy 0.92 ± 0.02 eV, ΔE 0.10 ± 0.02 eV  (ring opening)
- CC(=O)C(N)PN: activation energy 2.13 ± 0.02 eV, ΔE -0.31 ± 0.02 eV
- CC(N)(C=N)OP: activation energy 2.26 ± 0.09 eV, ΔE 0.30 ± 0.02 eV
- CC(N)=O.NC=P: activation energy 2.30 ± 0.02 eV, ΔE 0.23 ± 0.02 eV  (retro-[2+2] cycloaddition)
O[C@@H]1C[C@H]2C[C@@H]2CN1
- NC[C@H]1C[C@@H]1CC=O: activation energy 1.60 ± 0.02 eV, ΔE -0.86 ± 0.02 eV
- C1=NC[C@H]2C[C@@H]2C1.O: activation energy 2.14 ± 0.02 eV, ΔE 0.47 ± 0.02 eV  (loss of water)
- C[C@H]1C[C@@H]1CNC=O: activation energy 2.78 ± 0.02 eV, ΔE -1.57 ± 0.02 eV
CC(=C=C(C=S)CS)CP
- C/C(=C\C1(C=S)CS1)CP: activation energy 1.35 ± 0.09 eV, ΔE -0.41 ± 0.03 eV
- C=S.CC(C#CC=S)CP: activation energy 2.07 ± 0.03 eV, ΔE 1.51 ± 0.03 eV
- C=P.CC#CC(C=S)CS: activation energy 2.20 ± 0.03 eV, ΔE 1.41 ± 0.03 eV
- PCC1=C(/C(=C\S)CS)C1: activation energy 2.36 ± 0.03 eV, ΔE 0.81 ± 0.03 eV
- CC(=C=C1CSSC1)CP: activation energy 2.52 ± 0.03 eV, ΔE -0.59 ± 0.03 eV